Lowest calculated barriers found (gas phase, no zero-point energy; reactants and products apart; closed-shell steps only; from a machine-learned potential)

reactant: C[Si](C)(C#CCF)CCl
product: C[Si](C)(Cl)C1=C(CF)C1
barrier: 2.19 ± 0.03 eV
reaction energy: -0.59 ± 0.03 eV

reactant: C[Si](C)(C#CCF)CCl
product: CC[Si](C)(Cl)C#CCF
barrier: 2.73 ± 0.03 eV
reaction energy: -1.29 ± 0.03 eV

reactant: C[Si](C)(C#CCF)CCl
product: C=C=C(F)[Si](C)(C)CCl
barrier: 3.01 ± 0.03 eV
reaction energy: +0.36 ± 0.03 eV

reactant: C[Si](C)(C#CCF)CCl
product: C[Si]1(C)C/C1=C(\Cl)CF
barrier: 3.33 ± 0.09 eV
reaction energy: +0.57 ± 0.03 eV

reactant: C[Si](C)(C#CCF)CCl
product: C[Si](C)(CCl)C1=C(F)C1
barrier: 3.43 ± 0.09 eV
reaction energy: +1.05 ± 0.03 eV

reactant: C[Si](C)(C#CCF)CCl
product: C[Si](C)=C=C(CF)CCl
barrier: 3.79 ± 0.03 eV
reaction energy: +1.20 ± 0.03 eV

reactant: C[Si](C)(C#CCF)CCl
product: C.C[Si](=C=C=CF)CCl
barrier: 3.86 ± 0.03 eV
reaction energy: +2.62 ± 0.03 eV

reactant: C[Si](C)(C#CCF)CCl
product: CCl.C[Si](C)=C=C=CF
barrier: 3.91 ± 0.03 eV
reaction energy: +2.56 ± 0.03 eV

reactant: C/C(=C(Br)\C=N\C=O)N(C)N
product: C/C(=C(/Br)CN=C=O)N(C)N
barrier: 2.69 ± 0.03 eV
reaction energy: -0.43 ± 0.03 eV

reactant: C/C(=C(Br)\C=N\C=O)N(C)N
product: CN(N)C1CN(C=O)C=C1Br
barrier: 2.95 ± 0.03 eV
reaction energy: -0.65 ± 0.03 eV

reactant: C/C(=C(Br)\C=N\C=O)N(C)N
product: C/C(=C(/Br)C#N)N(C)N.[CH]O
barrier: 4.02 ± 0.03 eV
reaction energy: +3.21 ± 0.03 eV

reactant: N=C=NCF.O=c1ooooo1
product: OC1(N=C=NCF)OOOOO1
barrier: 1.63 ± 0.04 eV
reaction energy: -0.32 ± 0.04 eV

reactant: N=C=NCF.O=c1ooooo1
product: N=C(/N=C/F)C1(O)OOOOO1
barrier: 2.43 ± 0.04 eV
reaction energy: -0.49 ± 0.04 eV

reactant: N=C=NCF.O=c1ooooo1
product: N=C(/N=C\F)C1(O)OOOOO1
barrier: 2.72 ± 0.04 eV
reaction energy: -0.40 ± 0.04 eV

reactant: C#C[C@@H](F)C[C@@H](F)CC
product: C#CC(F)/C=C/CC.F
barrier: 2.61 ± 0.03 eV
reaction energy: +0.73 ± 0.03 eV

reactant: C#C[C@@H](F)C[C@@H](F)CC
product: C=C(F)CC.C=C=CF
barrier: 2.69 ± 0.03 eV
reaction energy: +1.17 ± 0.03 eV

reactant: C#C[C@@H](F)C[C@@H](F)CC
product: C#C/C=C/C(F)CC.F
barrier: 2.77 ± 0.03 eV
reaction energy: +0.43 ± 0.03 eV

reactant: CC(C)=C=NC#CCNC=O
product: CC(C)=CN=C=C=CNC=O
barrier: 2.68 ± 0.03 eV
reaction energy: -0.73 ± 0.03 eV

reactant: CC(C)=C=NC#CCNC=O
product: CC(C)=C=NC1=CCN=CO1
barrier: 3.24 ± 0.03 eV
reaction energy: -0.91 ± 0.03 eV

reactant: CC(C)=C=NC#CCNC=O
product: CC(C)=C=NC#CC/N=C\O
barrier: 3.60 ± 0.03 eV
reaction energy: +0.58 ± 0.03 eV

reactant: O=C(O)O.O[C@@H]1C(=S)[C@@H]1F
product: O=C(O)OS[C@@H]1[C@@H](O)[C@H]1F
barrier: 2.24 ± 0.03 eV
reaction energy: -0.65 ± 0.03 eV

reactant: CCCC(S)CC
product: CC/C=C\CC.S
barrier: 2.99 ± 0.02 eV
reaction energy: +0.93 ± 0.02 eV

reactant: CCCC(S)CC
product: C/C=C\CCC.S
barrier: 2.99 ± 0.02 eV
reaction energy: +0.92 ± 0.02 eV

reactant: CCCC(S)CC
product: C/C=C/CCC.S
barrier: 3.00 ± 0.02 eV
reaction energy: +0.87 ± 0.02 eV

reactant: CCCC(S)CC
product: CC.CCCC=S
barrier: 3.42 ± 0.02 eV
reaction energy: +0.95 ± 0.02 eV

reactant: CCCC(S)CC
product: CCC.CCC=S
barrier: 3.45 ± 0.02 eV
reaction energy: +0.94 ± 0.02 eV

reactant: CCCC(S)CC
product: CCC(CC)CS
barrier: 4.00 ± 0.02 eV
reaction energy: +0.06 ± 0.02 eV

reactant: CCCC(S)CC
product: C.CCCC1CS1
barrier: 4.08 ± 0.09 eV
reaction energy: +0.72 ± 0.02 eV

reactant: C=C(C)CSCCC(C)S
product: C=C(C)CSCC.CC=S
barrier: 3.58 ± 0.03 eV
reaction energy: +0.85 ± 0.03 eV

reactant: C=C(C)CSCCC(C)S
product: C[C@@H](S)[C@@H]1CSCC1(C)C
barrier: 3.81 ± 0.03 eV
reaction energy: -0.82 ± 0.03 eV

reactant: CC#CC(N)(S)ONC
product: CC#CC([NH3+])([S-])ONC
barrier: 1.28 ± 0.03 eV
reaction energy: +0.61 ± 0.03 eV

reactant: CC#CC(N)(S)ONC
product: CC#CC(=N)ONC.S
barrier: 1.38 ± 0.03 eV
reaction energy: +0.21 ± 0.03 eV

reactant: CC#CC(N)(S)ONC
product: C=N.CC#CC(N)(O)S
barrier: 2.56 ± 0.03 eV
reaction energy: -0.78 ± 0.03 eV

reactant: C=C=C/N=C/C(=S)C(=S)Br
product: C=C1C=NC1C(=S)C(=S)Br
barrier: 1.34 ± 0.03 eV
reaction energy: -0.14 ± 0.03 eV

reactant: C=C=C/N=C/C(=S)C(=S)Br
product: C=C1C=NC2C([S-])=C(Br)[S+]12
barrier: 1.49 ± 0.03 eV
reaction energy: -0.12 ± 0.03 eV

reactant: C=C=C/N=C/C(=S)C(=S)Br
product: C=C1C=NC2/C(=C(/[S-])Br)[S+]12
barrier: 1.60 ± 0.03 eV
reaction energy: +0.05 ± 0.03 eV

reactant: C=C=C/N=C/C(=S)C(=S)Br
product: C#C/C=N\CC(=S)C(=S)Br
barrier: 1.83 ± 0.03 eV
reaction energy: +0.26 ± 0.03 eV

reactant: C=C(OC)C(O)OCC
product: C=C(C=O)OC.CCO
barrier: 1.92 ± 0.02 eV
reaction energy: +0.52 ± 0.02 eV

reactant: C=C(OC)C(O)OCC
product: CCO[C@@H]1O[C@@]1(C)OC
barrier: 2.33 ± 0.02 eV
reaction energy: +0.35 ± 0.02 eV

reactant: C=C(OC)C(O)OCC
product: CC=O.CO/C(C)=C\O
barrier: 2.36 ± 0.02 eV
reaction energy: +0.41 ± 0.02 eV

reactant: C=C(OC)C(O)OCC
product: CC=O.CO/C(C)=C/O
barrier: 2.58 ± 0.02 eV
reaction energy: +0.53 ± 0.02 eV

reactant: C=C(OC)C(O)OCC
product: CCO/C=C(/CO)OC
barrier: 3.11 ± 0.02 eV
reaction energy: +0.43 ± 0.02 eV

reactant: C=C(OC)C(O)OCC
product: C=C.C=C(OC)C(O)O
barrier: 3.32 ± 0.02 eV
reaction energy: +0.75 ± 0.02 eV

reactant: C=C(OC)C(O)OCC
product: C#CC(O)OCC.CO
barrier: 3.49 ± 0.02 eV
reaction energy: +1.61 ± 0.02 eV

reactant: C=C(OC)C(O)OCC
product: C=C=C(O)OCC.CO
barrier: 3.89 ± 0.02 eV
reaction energy: +1.54 ± 0.02 eV

reactant: C[C@@H]([SiH3])[C@@]1(C)CC=C1ON
product: C=C/C(ON)=C(/C)C(C)[SiH3]
barrier: 1.73 ± 0.03 eV
reaction energy: -0.12 ± 0.03 eV

reactant: C[C@@H]([SiH3])[C@@]1(C)CC=C1ON
product: C=C/C(ON)=C(\C)C(C)[SiH3]
barrier: 1.78 ± 0.03 eV
reaction energy: -0.19 ± 0.03 eV

reactant: C[C@@H]([SiH3])[C@@]1(C)CC=C1ON
product: C=C[SiH3].CC1=C(ON)CC1
barrier: 2.50 ± 0.03 eV
reaction energy: +1.08 ± 0.03 eV

reactant: C[C@@H]([SiH3])[C@@]1(C)CC=C1ON
product: CC1=C(ON)CC1.CC=[SiH2]
barrier: 2.87 ± 0.03 eV
reaction energy: +1.86 ± 0.03 eV